Loss of ammonia, calculated (gas phase, electronic energies; closed-shell steps only; ±0.02 eV)

barrier in eV
CC(N)C(=O)OC#CC#N → C=CC(=O)OC#CC#N.N: 3.07
CCN(C)C(C)(N)[SiH3] → C=C([SiH3])N(C)CC.N: 3.23
C/C(=C/N)CN → C=C(C)C=N.N: 1.67
C/C=C(\S)C(N)O → C/C=C(\S)C=O.N: 1.66
NC1CNCOC1 → C1=COCNC1.N: 3.22
NCCCC(N)O → N.NCCCC=O: 1.85
C[C@H](Br)C[C@H](N)C#CCl → CC(Br)/C=C\C#CCl.N: 2.90
CC1=N[C@](N)(Cl)SC[C@@H]1C → CC1=C(C)N=C(Cl)SC1.N: 2.04
N#CCC1(N)CCCO1 → N.N#C/C=C1/CCCO1: 2.79
NNC(N)(O)CO → N.N/N=C(/O)CO: 2.18